Loss of ammonia, calculated (gas phase, electronic energies; products apart; closed-shell steps only; from a machine-learned potential, ±0.6 kcal/mol)

(barrier, reaction energy; kcal/mol)
C#CC(N)CCN → C#CC(N)C=C.N: 71.7, 15.1
CSC(N)CC[SiH3] → CS/C=C/C[SiH3].N: 73.9, 14.1
CCC(=O)[C@@H](C)[C@@](C)(N)O → CCC(=O)C(C)C(C)=O.N: 48.6, 9.8
CPC(C)(C)C1(N)CCSC1 → CPC(C)(C)C1=CCSC1.N: 74.9, 12.2
C/C=C1\COC1(C)N → C=C1OC/C1=C\C.N: 78.2, 20.8
C[C@@H](Cl)[C@](C)(N)CCCS → C/C(=C\CCS)C(C)Cl.N: 74.6, 13.7